Computed barriers and reaction energies (electronic energies, gas phase; products apart; machine-learned potential, ±0.6 kcal/mol)

reactant: CO[C@H](C)[C@@:1](N)([OH:2])[Br:3]
product: COC(C)[C:1](N)=[O:2].[BrH:3]
bonds: broken C1-Br3, O2-H4; formed Br3-H4
barrier: 13 kcal/mol
reaction energy: -3 kcal/mol

reactant: CO[C@H](C)[C@@:1](Br)([NH2:2])[OH:3]
product: COC(C)[C:1](Br)=[O:3].[NH3:2]
bonds: broken C1-N2, O3-H4; formed N2-H4
barrier: 38 kcal/mol
reaction energy: +7 kcal/mol

reactant: CO[C@H:1]([CH3:2])[C@@:3](N)(O)[Br:4]
product: CO[C@H:1]([C@:3](N)(O)[CH3:2])[Br:4]
bonds: broken C1-C2, C3-Br4; formed C1-Br4, C2-C3
barrier: 59 kcal/mol
reaction energy: -1 kcal/mol

reactant: CO[C@H](C)[C@@:1](Br)([NH2:2])[OH:3]
product: COC(C)[C:1](Br)=[NH:2].[OH2:3]
bonds: broken C1-O3, N2-H4; formed O3-H4
barrier: 63 kcal/mol
reaction energy: +14 kcal/mol

reactant: C[O:1][C@@H:2]([C@@](N)(O)Br)[CH3:3]
product: C[OH:1].NC(O)(Br)[CH:2]=[CH2:3]
bonds: broken O1-C2, C3-H4; formed O1-H4
barrier: 73 kcal/mol
reaction energy: +23 kcal/mol

reactant: C1C[C@@H]2[C@:2]([OH:1])(N1)[O:3]2
product: C1CC([OH:3])[C:2](=[O:1])N1
bonds: broken O1-H4, C2-O3; formed O3-H4
barrier: 13 kcal/mol
reaction energy: -34 kcal/mol

reactant: C1C[NH:3][C@:2]2([OH:1])O[C@H]12
product: C(C[NH2:3])C1O[C:2]1=[O:1]
bonds: broken O1-H4, C2-N3; formed N3-H4
barrier: 44 kcal/mol
reaction energy: +5 kcal/mol

reactant: O[C@@:1]12[C@@H](CC[NH:2]1)[O:3]2
product: O[C:1]1=[N:2]CCC1[OH:3]
bonds: broken C1-O3, N2-H4; formed O3-H4
barrier: 48 kcal/mol
reaction energy: -21 kcal/mol

reactant: O[C@:1]12NC[CH2:2][C@H:3]1[O:4]2
product: O[C:1](NC[CH:2]=[CH2:3])=[O:4]
bonds: broken C1-C3, C2-H5, C3-O4; formed C3-H5
barrier: 55 kcal/mol
reaction energy: -31 kcal/mol

reactant: O[C@]12NC[CH2:1][C@H:2]1[O:3]2
product: OC1([OH:3])NC[CH:1]=[CH:2]1
bonds: broken C1-H4, C2-O3; formed O3-H4
barrier: 61 kcal/mol
reaction energy: -15 kcal/mol

reactant: C1C[C@H:3]2O[C@@:2]2([OH:1])N1
product: C1C[CH2:3]O[C:2](=[O:1])N1
bonds: broken O1-H4, C2-C3; formed C3-H4
barrier: 62 kcal/mol
reaction energy: -35 kcal/mol

reactant: C=CCCN[CH:1]([OH:2])[Cl:3]
product: C=CCCN[CH:1]=[O:2].[ClH:3]
bonds: broken C1-Cl3, O2-H4; formed Cl3-H4
barrier: 7 kcal/mol
reaction energy: -3 kcal/mol

reactant: C=CCC[NH:1][CH:2](Cl)[OH:3]
product: C=CCC[NH2:1].Cl[CH:2]=[O:3]
bonds: broken N1-C2, O3-H4; formed N1-H4
barrier: 38 kcal/mol
reaction energy: +13 kcal/mol

reactant: OC(Cl)[NH:4][CH2:3][CH2:2]C=[CH2:1]
product: C([CH3:1])=[CH2:2].OC(Cl)[N:4]=[CH2:3]
bonds: broken C2-C3, N4-H5; formed C1-H5
barrier: 52 kcal/mol
reaction energy: +24 kcal/mol

reactant: C=CCC[NH:1][CH:2](Cl)[OH:3]
product: C=CCC/[N:1]=[CH:2]/Cl.[OH2:3]
bonds: broken N1-H4, C2-O3; formed O3-H4
barrier: 66 kcal/mol
reaction energy: +15 kcal/mol